Computed reactant, transition state and product (gas phase, electronic energies; machine-learned potential, ±0.03 eV)

CS(=O)(=O)/C(=C\CCl)C1CC1 → CS(=O)(O)=C(/C=C/Cl)C1CC1 ([1,5] hydrogen shift)

Reactant (Å):
C -1.705 -1.813 -1.074
C -0.690 -2.580 -0.273
C -0.330 -1.248 -0.882
C -0.081 -0.098 0.018
C -1.025 0.752 0.443
S 1.635 0.085 0.485
C 2.162 1.422 -0.542
O 1.731 0.512 1.851
O 2.322 -1.097 0.061
C -0.882 1.900 1.382
Cl -1.001 3.438 0.451
H -2.531 -1.367 -0.540
H -1.950 -2.174 -2.060
H -0.244 -3.462 -0.705
H -0.820 -2.605 0.798
H 0.339 -1.311 -1.728
H -2.022 0.616 0.039
H 2.015 1.144 -1.582
H 3.220 1.559 -0.329
H 1.594 2.316 -0.291
H 0.061 1.912 1.911
H -1.709 1.917 2.085

Transition state (Å), 2.27 eV above it:
C -1.857 -1.690 -1.080
C -0.702 -2.487 -0.558
C -0.465 -1.111 -1.120
C -0.148 0.038 -0.231
C -1.016 1.095 0.025
S 1.255 -0.038 0.703
C 2.540 0.969 0.036
O 0.928 0.666 2.018
O 1.775 -1.351 0.885
C -0.777 2.216 0.822
Cl -2.138 3.257 1.181
H -2.544 -1.279 -0.355
H -2.303 -1.979 -2.020
H -0.352 -3.327 -1.138
H -0.614 -2.598 0.511
H -0.013 -1.091 -2.104
H -2.029 0.952 -0.344
H 2.858 0.516 -0.897
H 3.351 0.986 0.761
H 2.148 1.970 -0.132
H 0.138 2.788 0.733
H 0.056 1.319 1.825

Product (Å), at +1.85 eV:
C -1.953 -1.745 -0.829
C -0.732 -2.540 -0.483
C -0.581 -1.139 -1.005
C -0.203 -0.020 -0.096
C -0.939 1.234 -0.169
S 1.267 -0.072 0.602
C 2.455 1.113 0.032
O 1.120 0.601 2.049
O 1.902 -1.352 0.651
C -0.747 2.404 0.460
Cl -1.795 3.753 0.162
H -2.550 -1.362 -0.016
H -2.502 -2.009 -1.720
H -0.444 -3.345 -1.141
H -0.508 -2.700 0.558
H -0.248 -1.065 -2.035
H -1.780 1.185 -0.851
H 2.836 0.712 -0.903
H 3.247 1.204 0.769
H 1.953 2.063 -0.129
H 0.014 2.615 1.192
H 0.280 0.285 2.414

Changing bonds at start, saddle and product (Å; atoms numbered as listed): C10-H22 1.09, 1.58, 3.06; O8-H22 3.72, 1.11, 0.97


O=C(O)C/C(=C/CCO)C1CC1 → CC/C=C(/C=C/CO)CC(=O)O

Reactant (Å):
C 0.941 -2.049 -1.152
C 1.544 -1.639 0.160
C 0.998 -0.592 -0.769
C -0.269 0.136 -0.462
C -0.488 0.815 0.671
C -1.319 0.108 -1.535
C -0.857 0.735 -2.825
O 0.135 1.396 -2.982
O -1.723 0.479 -3.828
C 0.470 0.980 1.806
C -0.094 0.481 3.130
O -1.271 1.175 3.521
H 1.596 -2.396 -1.936
H -0.022 -2.539 -1.114
H 2.616 -1.708 0.276
H 0.975 -1.857 1.051
H 1.728 -0.007 -1.312
H -1.448 1.306 0.794
H -1.627 -0.914 -1.769
H -2.217 0.642 -1.221
H -1.376 0.933 -4.605
H 0.711 2.043 1.917
H 1.408 0.467 1.602
H -0.389 -0.564 3.044
H 0.669 0.551 3.909
H -1.031 2.087 3.703

Transition state (Å), 2.77 eV above it:
C 1.485 -1.382 -1.242
C 1.543 -1.495 0.295
C 0.964 -0.080 -0.823
C -0.383 0.215 -0.538
C -0.613 0.671 0.749
C -1.503 -0.298 -1.395
C -1.453 0.197 -2.819
O -0.486 0.620 -3.392
O -2.656 0.069 -3.420
C 0.419 0.731 1.710
C 0.047 0.958 3.147
O -0.533 2.241 3.400
H 2.441 -1.385 -1.749
H 0.772 -2.054 -1.708
H 2.552 -1.595 0.679
H 0.848 -2.248 0.657
H 1.722 0.640 -0.543
H -1.639 0.727 1.103
H -1.504 -1.391 -1.465
H -2.466 -0.026 -0.966
H -2.535 0.369 -4.330
H 1.366 1.183 1.418
H 1.085 -0.543 1.155
H -0.710 0.241 3.460
H 0.925 0.815 3.784
H -0.024 2.890 2.909

Product (Å), at -0.29 eV:
C 1.633 -1.644 -0.853
C 2.207 -2.868 -0.141
C 0.969 -0.703 0.099
C -0.315 -0.315 0.088
C -0.826 0.685 1.036
C -1.320 -0.842 -0.899
C -1.347 -0.056 -2.189
O -0.446 0.600 -2.637
O -2.526 -0.211 -2.830
C -0.168 1.784 1.417
C -0.697 2.760 2.417
O -0.888 4.061 1.872
H 2.442 -1.107 -1.355
H 0.947 -1.953 -1.640
H 2.739 -3.514 -0.837
H 1.413 -3.448 0.327
H 1.603 -0.300 0.883
H -1.825 0.518 1.432
H -1.109 -1.875 -1.179
H -2.324 -0.834 -0.477
H -2.450 0.282 -3.657
H 0.802 1.999 0.979
H 2.904 -2.569 0.643
H -1.676 2.441 2.770
H -0.030 2.809 3.283
H -0.050 4.366 1.521

Changing bonds at start, saddle and product (Å; atoms numbered as listed): C2-C3 1.50, 1.89, 2.51; C10-H23 1.09, 1.54, 5.38; C2-H23 2.56, 1.36, 1.09


C#CC(=C)C1CC1 → C#C/C(C)=C/C=C

Reactant (Å):
C -1.834 0.172 -0.107
C -1.173 1.504 0.069
C -0.470 0.263 0.538
C 0.716 -0.281 -0.180
C 1.101 0.093 -1.409
C 1.440 -1.297 0.523
C 2.022 -2.140 1.164
H -1.857 -0.247 -1.102
H -2.677 -0.072 0.522
H -1.557 2.165 0.830
H -0.786 2.001 -0.807
H -0.444 0.103 1.606
H 1.950 -0.373 -1.883
H 0.572 0.859 -1.956
H 2.543 -2.881 1.718

Transition state (Å), 2.63 eV above it:
C -2.479 0.678 -0.277
C -1.177 1.000 0.206
C -0.378 -0.144 0.733
C 0.763 -0.395 0.047
C 0.991 0.376 -1.165
C 1.756 -1.319 0.503
C 2.616 -2.087 0.861
H -2.659 -0.273 -0.757
H -3.295 1.382 -0.223
H -1.171 1.857 0.881
H -0.421 1.341 -0.652
H -0.686 -0.705 1.602
H 1.999 0.687 -1.408
H 0.324 0.238 -2.007
H 3.365 -2.766 1.182

Product (Å), at -0.40 eV:
C -2.196 1.077 -0.367
C -1.495 0.924 0.763
C -0.391 -0.008 0.981
C 0.571 -0.359 0.100
C 0.725 0.188 -1.292
C 1.560 -1.311 0.504
C 2.419 -2.112 0.791
H -1.999 0.482 -1.247
H -3.008 1.787 -0.418
H -1.787 1.507 1.629
H 0.207 1.138 -1.398
H -0.326 -0.440 1.972
H 1.780 0.325 -1.519
H 0.321 -0.509 -2.028
H 3.165 -2.818 1.056

Changing bonds at start, saddle and product (Å; atoms numbered as listed): C1-C3 1.51, 2.47, 2.50; C2-H11 1.08, 1.19, 2.76; C5-H11 2.75, 1.79, 1.09